Isomers by computed energy, kcal/mol (gas phase, electronic energies; best shapes found; ±0.8 kcal/mol)

isomer,energy
CC(=O)NCC(=O)NCC(=O)O,0
CC(=O)NCC(=O)NC=C(O)O,19
CC(=O)NCC1=NCC(O)(O)O1,20
CC(=O)N/C=C(/O)NCC(=O)O,29
C=C1NCC(O)(NCC(=O)O)O1,38